Isomers by computed energy, kJ/mol (gas phase, no zero-point energy; best shapes found; machine-learned potential, ±2 kJ/mol)

| isomer | energy |
|---|---|
| CC(C)=C1CC1N | 0 |
| C=C1C(N)C1(C)C | 8 |
| CC(C)[C@@]12C[C@H]1N2 | 74 |